[R]C1CCC1: calculated barriers for 18 substituents R (gas phase, no zero-point energy; closed-shell steps only; lowest routes found)

R = phenoxy: c1ccc(OC2CCC2)cc1 → C=C(CC)Oc1ccccc1

| R | barrier (kJ/mol) | reaction energy (kJ/mol) |
|---|---|---|
| H | 324 ± 8 | -23 ± 1 |
| methyl | 327 ± 8 | -27 ± 1 |
| fluoromethyl | 328 ± 9 | -22 ± 2 |
| cyclopropyl | 328 ± 8 | -25 ± 1 |
| methoxymethyl | 328 ± 8 | -23 ± 1 |
| benzyl | 332 ± 9 | -25 ± 2 |
| 4-fluorophenyl | 334 ± 9 | -29 ± 3 |
| 4-methoxyphenyl | 334 ± 9 | -30 ± 2 |
| 4-cyanophenyl | 336 ± 9 | -26 ± 4 |
| 2-thienyl | 336 ± 9 | -32 ± 3 |
| 4-(trifluoromethyl)phenyl | 336 ± 9 | -27 ± 4 |
| methoxycarbonyl | 336 ± 8 | -25 ± 1 |
| carboxy | 337 ± 8 | -26 ± 1 |
| propynyl | 340 ± 8 | -32 ± 1 |
| ethynyl | 341 ± 8 | -30 ± 1 |
| bromo | 347 ± 8 | -17 ± 1 |
| phenoxy | 357 ± 9 | -25 ± 2 |
| acetoxy | 364 ± 8 | -13 ± 1 |